Calculated reaction energies (gas phase, electronic energies; products apart; ±0.7 kcal/mol)

**OCC/C(=C/CCl)C1CC1**
- C=CC(CCO)=C1CC1.Cl: ΔE 23.4 kcal/mol